Calculated reactions (gas phase, no zero-point energy; closed-shell steps only; ±0.7 kcal/mol)

reactant: CCC(C)(C)/N=C(/C)F
product: C=C.CC(C)=NC(C)F
barrier: 62.4 kcal/mol

reactant: CCC(C)(C)/N=C(/C)F
product: CC1(C)CCC(C)(F)N1
barrier: 93.0 kcal/mol

reactant: C#CP(C)CSC#CCS
product: C#CP(C)C[S+]=C=CC[S-]
barrier: 50.6 kcal/mol

reactant: C#CP(C)CSC#CCS
product: C#CP1CS[C]C1(C)CS
barrier: 72.7 kcal/mol

reactant: C#CP(C)CSC#CCS
product: C#C.C=PCSC#CCS
barrier: 95.6 kcal/mol